Lowest calculated barriers found (gas phase, electronic energies; reactants and products apart; closed-shell steps only; machine-learned potential)

NCc1c[nH]c2ccccc12

| product | barrier (eV) | reaction energy (eV) |
|---|---|---|
| c1ccc2c(c1)NCC21CN1 | 3.58 ± 0.03 | 1.21 ± 0.03 |

CB(N=O)C(C)N

| product | barrier (eV) | reaction energy (eV) |
|---|---|---|
| C=CB(C)N=O.N | 3.02 ± 0.09 | 0.61 ± 0.09 |

C#C[C@@H]1C[C@H]1F.C=C(CO)N=O

| product | barrier (eV) | reaction energy (eV) |
|---|---|---|
| C[C@](C=C=C1C[C@H]1F)(CO)N=O | 1.53 ± 0.04 | -0.67 ± 0.04 |
| C=C(COC(=C)[C@@H]1C[C@H]1F)N=O | 2.17 ± 0.04 | -1.46 ± 0.04 |

CC(=O)C(Br)C1(C)NN1

| product | barrier (eV) | reaction energy (eV) |
|---|---|---|
| CC(=O)C(Br)/C(C)=[NH+]\[NH-] | 2.01 ± 0.03 | 0.32 ± 0.03 |
| C/C(O)=C\Br.CC1=NN1 | 2.35 ± 0.03 | 1.95 ± 0.03 |
| CC(=N)NC(Br)C(C)=O | 2.70 ± 0.09 | -1.76 ± 0.03 |
| C/C(O)=C(\Br)C1(C)NN1 | 2.90 ± 0.03 | 0.48 ± 0.03 |
| C=C(O)C(Br)C1(C)NN1 | 3.08 ± 0.03 | 0.38 ± 0.03 |
| C[C@@]1(O)[C@@H](Br)[C@@]2(C)NN12 | 3.16 ± 0.03 | 0.50 ± 0.03 |
| C=C(NN)C(Br)C(C)=O | 3.40 ± 0.03 | -0.19 ± 0.03 |
| C=C=O.CC1(CBr)NN1 | 4.01 ± 0.03 | 1.20 ± 0.03 |

COCOC(C)(N)Cl

| product | barrier (eV) | reaction energy (eV) |
|---|---|---|
| C=C(N)OCOC.Cl | 0.99 ± 0.02 | 0.84 ± 0.02 |
| CC(=N)Cl.COCO | 2.37 ± 0.02 | 0.51 ± 0.02 |
| C=O.COC(C)(N)Cl | 3.67 ± 0.02 | 0.62 ± 0.02 |

CN1OOC1=S.[C]1C=CCN1

| product | barrier (eV) | reaction energy (eV) |
|---|---|---|
| C/N=C1/OS1.O=C1C=CCN1 | 0.53 ± 0.04 | -4.90 ± 0.03 |